Calculated relative energies of isomers, kJ/mol (electronic energies, gas phase; best shapes found; from a machine-learned potential, ±3 kJ/mol)

COCCC(=O)NCC(C)=O < COCCC(=O)NCCC=O < COCCC(=O)NCC1CO1 < COC/C=C(/O)NCC1CO1
0, 29, 119, 229